Addition: 14 computed examples (electronic energies, gas phase; relative to separate molecules; closed-shell steps only)

(barrier, reaction energy; kcal/mol)
C#CC(Br)=C=O.ClC1=NCC=N1 → C#C/C(Br)=C(/[O-])N1CC=[N+]=C1Cl: -0.9 ± 0.9, -2.7 ± 0.9
C1OP[C@H]2O[C@@H]12.CC(Cl)=C=S → C[C@](Cl)(C=S)P1OC[C@@H]2O[C@@H]21: 13.2 ± 0.8, -35.5 ± 0.8
CN(C)BO.C[SiH](O)PO → C[NH+](C)[BH-](O)O[SiH](C)PO: 17.5 ± 0.7, -20.9 ± 0.7
C=COC(=O)O.FC1C=C1S → C[C@H](OC(=O)O)[C@H]1C(=S)[C@H]1F: 23.7 ± 0.8, -30.6 ± 0.8
NC1=COCC1.O=C1NN=C1Cl → N=C1CCO[C@H]1[C@@]1(O)NN=C1Cl: 24.6 ± 0.8, -20.5 ± 0.8
C=C(C)N(C)P.C=C(N)C#CCl → CN(P)C(C)(C)CC(=N)C#CCl: 31.5 ± 0.9, -18.9 ± 0.8
C=C(CC)SC.CCOPO → CCOPOC(C)(CC)SC: 32.7 ± 0.8, -15.0 ± 0.8
C#CC1(F)C=C1.CC(N)=O → CC(=N)O/C=C/C1(F)C=C1: 33.2 ± 0.7, -18.5 ± 0.7
C=C(Cl)CN.CC1=C(S)C1C → C[C@H]1C(=S)[C@@]1(C)[C@](C)(Cl)CN: 33.6 ± 0.8, -36.6 ± 0.8
C=C=C(Cl)CO.CCCC(=O)Cl → C=C(/C(Cl)=C\O)C(O)(Cl)CCC: 37.3 ± 0.8, -20.1 ± 0.8
C=C=C(Cl)CO.CCCC(=O)Cl → C=C=C(Cl)COC(O)(Cl)CCC: 38.2 ± 0.9, -4.6 ± 0.8
C/C=C(/C)N=N.COCC(C)=N → C=C(COC)NC(C)(CC)N=N: 43.7 ± 0.9, -8.6 ± 0.8
C#CC1(F)C=C1.CC(N)=O → CC(=O)[NH2+]/C=[C-]/C1(F)C=C1: 54.4 ± 0.7, 42.2 ± 0.7
C#CNBN.NC1CN1N → C=C(NBN)C1(N)CN1N: 69.0 ± 2.1, -41.1 ± 0.7